[1,2] hydrogen shift: 6 computed examples (gas phase, no zero-point energy; closed-shell steps only; machine-learned potential)

reaction energy in eV
- CCOC1=NNC1C → CCOC1=[NH+][N-]C1C: +1.68 ± 0.02
- O=C1C=NOC(OCO)C1 → [O-]C1=C=[NH+]OC(OCO)C1: +1.69 ± 0.03
- O=C(F)P(Br)/N=C1/[C@H]2[C@H](F)N12 → [O-]/C(F)=P(/Br)=N\C1=C2C(F)[NH+]12: +1.33 ± 0.04
- CC(=O)C(C)(O)/C(C)=N/O → CC(=O)C(C)(O)/C(C)=[NH+]/[O-]: +0.56 ± 0.03
- COC/C=[O+]\[O-] → COC[C][OH+][O-]: +3.35 ± 0.01
- CC(C)N(N)CS → CC(C)[NH+](N)[CH-]S: +2.16 ± 0.02